Computed reactions and their energies (gas phase, no zero-point energy; closed-shell steps only; ±0.7 kcal/mol)

reactant: C=N/N=C1\OCC[NH:1]C1=[CH2:2]
product: C=N/N=C1\OCC[N:1]=C1[CH3:2]
bonds: broken N1–H3; formed C2–H3
reaction energy: -10.4 kcal/mol

reactant: C=N/N=C1\O[CH2:1][CH2:2][NH:3]C1=[CH2:4]
product: C=N/N=C(\O[CH:1]=[CH2:2])C(=[NH:3])[CH3:4]
bonds: broken C1–H5, C2–N3; formed C4–H5
reaction energy: 7.8 kcal/mol

reactant: C=N/[N:1]=[C:2]1\OCC[NH:3]C1=C
product: C=N[NH:1][C:2]12OCC[N:3]1C2=C
bonds: broken N3–H4; formed N1–H4, C2–N3
reaction energy: 32.7 kcal/mol

reactant: C=N/N=[C:1]1/C(=C)NC[CH2:3][O:2]1
product: C=N/N=[CH:1]/C(=C)NC[CH:3]=[O:2]
bonds: broken C1–O2, C3–H4; formed C1–H4
reaction energy: 2.0 kcal/mol

reactant: C=N/N=C1\O[CH2:1][CH2:2][NH:3]C1=C
product: C=N/N=C(\O[CH3:1])C(=C)[N:3]=[CH2:2]
bonds: broken C1–C2, N3–H4; formed C1–H4
reaction energy: 20.8 kcal/mol